Lowest calculated barriers found (electronic energies, gas phase; reactants and products apart)

C/C(CO)=C(\N)C=O

| product | barrier (eV) | reaction energy (eV) | kind |
|---|---|---|---|
| CC(=C\O)/C(N)=C\O | 1.71 ± 0.02 | +0.43 ± 0.02 | [1,5] hydrogen shift |
| CC1=C(N)C(O)OC1 | 1.73 ± 0.02 | -0.22 ± 0.02 |  |
| CC1(/C(N)=C\O)CO1 | 1.74 ± 0.02 | +0.97 ± 0.02 |  |
| C[C@@]1(CO)C(=N)[C@H]1O | 2.02 ± 0.02 | +1.52 ± 0.02 |  |
| C=C(CO)/C(N)=C\O | 3.01 ± 0.03 | +0.67 ± 0.02 | [1,5] hydrogen shift |
| C[C@@]1([C@@H](N)C=O)CO1 | 3.20 ± 0.02 | +0.75 ± 0.02 |  |

* * *

C=C/N=C/C(C)=C=CC=S

| product | barrier (eV) | reaction energy (eV) | kind |
|---|---|---|---|
| C=CN1C=C(C)C2=CC2S1 | 1.78 ± 0.03 | +0.86 ± 0.03 |  |
| CC1=CN=CC/C1=C/C=S | 2.27 ± 0.09 | -1.40 ± 0.03 | ring closure (ring of 6) |
| CC1=C2[C@@H]1N=CC[C@@H]2C=S | 2.28 ± 0.03 | +0.58 ± 0.03 |  |
| C[C@@]12/C(=C/C=S)C[C@H]3[C@H]1N32 | 3.40 ± 0.09 | -0.34 ± 0.03 |  |

* * *

CC[Si](O)(O)CN

| product | barrier (eV) | reaction energy (eV) | kind |
|---|---|---|---|
| CC[Si]([O-])([OH2+])CN | 2.13 ± 0.02 | +1.84 ± 0.02 | [1,3] hydrogen shift |
| CC[Si](=O)O.CN | 2.90 ± 0.02 | +1.65 ± 0.02 | loss of methylamine |
| C/C=[Si](\O)CN.O | 3.49 ± 0.02 | +3.60 ± 0.02 | loss of water |
| C=C.NC[SiH](O)O | 3.87 ± 0.02 | +1.51 ± 0.02 | loss of ethylene |
| CC.NC=[Si](O)O | 4.32 ± 0.02 | +2.66 ± 0.02 | loss of ethane |

* * *

C[C@@H](N)[C@H]1C=C=CCC1

| product | barrier (eV) | reaction energy (eV) | kind |
|---|---|---|---|
| C[C@H]1[NH2+][C@@H]2[C-]=C[C@H]1CC2 | 1.16 ± 0.03 | +1.04 ± 0.03 | ring closure (ring of 6) |
| C1=CCCC=C1.CC=N | 1.97 ± 0.03 | -0.97 ± 0.03 |  |
| C#CC=C.C=CC(C)N | 2.16 ± 0.03 | +0.79 ± 0.03 | retro-[4+2] cycloaddition |
| C/C=C1\C=C=CCC1.N | 2.97 ± 0.03 | +0.49 ± 0.03 | loss of ammonia |

* * *

C=C(Br)/C=N/N.FCOPS

| product | barrier (eV) | reaction energy (eV) | kind |
|---|---|---|---|
| NN/C=C(/Br)CSPOCF | 0.83 ± 0.03 | -0.48 ± 0.03 | addition |

* * *

CCN(SC)C1(CC)CS1

| product | barrier (eV) | reaction energy (eV) | kind |
|---|---|---|---|
| CCC(C=S)N(CC)SC | 1.74 ± 0.03 | +0.22 ± 0.03 |  |
| CCCC(=S)N(CC)SC | 3.22 ± 0.09 | -0.67 ± 0.03 |  |
| C=C.CCC1(NSC)CS1 | 3.46 ± 0.03 | +0.89 ± 0.03 | loss of ethylene |